Lowest calculated barriers found (electronic energies, gas phase; relative to the pair in contact; products in contact)

reaction, barrier, reaction energy (kcal/mol)
N#Cc1ccc(CCBr)cc1.[Cl-] >> N#Cc1ccc(CCCl)cc1.[Br-]  14.6 ± 0.9  -5.7 ± 0.9
N#Cc1ccc(CCBr)cc1.[Cl-] >> C=C.N#Cc1ccc(Cl)cc1.[Br-]  70.0 ± 0.9  34.0 ± 0.9
COc1ccc(CCBr)cc1.[Cl-] >> COc1ccc(CCCl)cc1.[Br-]  13.9 ± 0.9  -6.5 ± 0.9
COc1ccc(CCBr)cc1.[Cl-] >> C=Cc1ccc(OC)cc1.Cl.[Br-]  26.2 ± 0.9  -1.2 ± 0.8
COc1ccc(CCBr)cc1.[Cl-] >> CCl.[O-]c1ccc(CCBr)cc1  29.4 ± 0.9  16.8 ± 0.8
O=C(O)CCCBr.[Cl-] >> O=C(O)CCCCl.[Br-]  13.2 ± 0.6  -6.0 ± 0.7
O=C(O)CCCBr.[Cl-] >> C=CCC(=O)O.Cl.[Br-]  26.6 ± 0.6  3.2 ± 0.6
CC(Br)CCO.[Cl-] >> CC(Cl)CCO.[Br-]  17.3 ± 0.5  -1.8 ± 0.6
CC(Br)CCO.[Cl-] >> C/C=C/CO.Cl.[Br-]  23.1 ± 0.6  6.0 ± 0.6
CC(Br)CCO.[Cl-] >> C=CCCO.Cl.[Br-]  32.4 ± 0.5  21.2 ± 0.6
CC(Br)CCO.[Cl-] >> CC(Br)CCCl.[OH-]  59.9 ± 0.5  52.7 ± 0.5
COC(=O)CCBr.[Cl-] >> COC(=O)CCCl.[Br-]  13.4 ± 0.6  -6.2 ± 0.6
COC(=O)CCBr.[Cl-] >> C=CC(=O)OC.Cl.[Br-]  19.9 ± 0.6  13.9 ± 0.6
COC(=O)CCBr.[Cl-] >> C=C.COC(=O)Cl.[Br-]  58.4 ± 0.6  20.4 ± 0.6
COC(=O)CCBr.[Cl-] >> CCl.O=C([O-])CCBr  67.2 ± 0.6  11.3 ± 0.6
COC(=O)CCBr.[Cl-] >> CO[C-]=O.ClCCBr  73.8 ± 0.6  63.8 ± 0.6
CC(=O)CCBr.[Cl-] >> CC(=O)CCCl.[Br-]  15.4 ± 0.5  -6.0 ± 0.6
CC(=O)CCBr.[Cl-] >> C=CC(C)=O.Cl.[Br-]  20.9 ± 0.5  -1.3 ± 0.6
CC(=O)CCBr.[Cl-] >> C=C.CC(=O)Cl.[Br-]  45.4 ± 0.6  14.4 ± 0.6
CC(Br)Br.[Cl-] >> CC(Cl)Br.[Br-]  20.2 ± 0.5  -6.9 ± 0.5
CC(Br)Br.[Cl-] >> C=CBr.Cl.[Br-]  27.1 ± 0.4  -1.7 ± 0.4
CC(Br)C(F)(F)F.[Cl-] >> CC(Cl)C(F)(F)F.[Br-]  22.8 ± 0.6  -6.7 ± 0.7
CC(Br)C(F)(F)F.[Cl-] >> C=CC(F)(F)F.Cl.[Br-]  28.3 ± 0.6  -1.8 ± 0.6
CC(Br)C(F)(F)F.[Cl-] >> CC(Br)=C(F)F.F.[Cl-]  55.1 ± 0.6  16.8 ± 0.6
CC(Br)C(F)(F)F.[Cl-] >> CC(Cl)Br.F[C-](F)F  78.0 ± 0.6  62.5 ± 0.6